Calculated barriers (gas phase, electronic energies; closed-shell steps only; machine-learned potential)

reactant: CC[N:2](C#[CH:1])[S:3][CH:4](F)CCl
product: CC[N:2]=C=[CH2:1].F[C:4](CCl)=[S:3]
bonds: broken N2–S3, C4–H5; formed C1–H5
barrier: 33.1 ± 0.7 kcal/mol

reactant: FC(CCl)S[N:2](C#[CH:1])[CH2:3][CH3:4]
product: FC(CCl)S[N:2]=C=[CH2:1].[CH2:3]=[CH2:4]
bonds: broken N2–C3, C4–H5; formed C1–H5
barrier: 47.9 ± 0.7 kcal/mol

reactant: C#CN(CC)S[CH:1]([F:2])[CH2:3]Cl
product: C#CN(CC)S/[CH:1]=[CH:3]/Cl.[FH:2]
bonds: broken C1–F2, C3–H4; formed F2–H4
barrier: 58.2 ± 0.7 kcal/mol

reactant: CC[N:2](C#[CH:1])[S:3][CH:4](CCl)[F:5]
product: CC[N:2]=C=[CH:1][F:5].ClC[CH:4]=[S:3]
bonds: broken N2–S3, C4–F5; formed C1–F5
barrier: 66.6 ± 0.7 kcal/mol


reactant: CC/N=C(\NN)C(=[NH:1])[SH:2]
product: CC/N=C(\NN)C([NH2:1])=[S:2]
bonds: broken S2–H3; formed N1–H3
barrier: 32.7 ± 0.6 kcal/mol

reactant: C[CH2:1]/N=C(/C(=N)S)[NH:2][NH2:3]
product: C/[CH:1]=N/C(C(=N)S)=[NH:2].[NH3:3]
bonds: broken C1–H4, N2–N3; formed N3–H4
barrier: 67.3 ± 2.1 kcal/mol


reactant: CCC1=C(N)[CH:1](C)[CH2:2]1
product: CCC(/C(N)=[CH:1]\C)=[CH2:2]
bonds: broken C1–C2
barrier: 39.5 ± 0.6 kcal/mol

reactant: CC[C:1]1=C([NH2:2])C(C)C1
product: CC[C@H:1]1C[C@H](C)C1=[NH:2]
bonds: broken N2–H3; formed C1–H3
barrier: 80.6 ± 0.6 kcal/mol

reactant: CCC1=[C:1]([NH2:2])[CH:3](C)C1
product: CCC1=[C-:1][NH2+:2][CH:3](C)C1
bonds: broken C1–C3; formed N2–C3
barrier: 85.6 ± 2.1 kcal/mol

reactant: CCC1=[C:1]([NH2:2])[CH:3](C)C1
product: CCC(C[CH2:3]C)=[C:1]=[NH:2]
bonds: broken C1–C3, N2–H4; formed C3–H4
barrier: 91.7 ± 0.6 kcal/mol


reactant: CC1=N[N:1](C)[S:2][CH2:3]C1N
product: C/C(=N/[NH:1]C)C(N)[CH:3]=[S:2]
bonds: broken N1–S2, C3–H4; formed N1–H4
barrier: 62.8 ± 0.7 kcal/mol

reactant: C[C:1]1=N[N:2](C)[S:3][CH2:4]C1N
product: C[C@H:1](/N=[N:2]/C)[C@@H](N)[CH:4]=[S:3]
bonds: broken N2–S3, C4–H5; formed C1–H5
barrier: 64.1 ± 0.6 kcal/mol

reactant: CC1=N[N:1](C)[S:2]C[CH:3]1N
product: CC(/N=[N:1]/C)=[C:3](\N)C[SH:2]
bonds: broken N1–S2, C3–H4; formed S2–H4
barrier: 66.3 ± 0.7 kcal/mol

reactant: CN1SCC(N)C([CH3:1])=[N:2]1
product: CN1SCC(N)C(=[CH2:1])[NH:2]1
bonds: broken C1–H3; formed N2–H3
barrier: 71.9 ± 0.6 kcal/mol

reactant: CC1=NN(C)S[CH2:1][CH:2]1[NH2:3]
product: C/C(=N/N(C)S[CH3:1])[CH:2]=[NH:3]
bonds: broken C1–C2, N3–H4; formed C1–H4
barrier: 106.4 ± 0.6 kcal/mol

reactant: CN1N=[C:1](C)[CH:2]([NH2:3])CS1
product: CN(/N=[CH:1]/C)SC[CH:2]=[NH:3]
bonds: broken C1–C2, N3–H4; formed C1–H4
barrier: 106.7 ± 0.7 kcal/mol


reactant: BN1B(N)[C@](C)(N)N[NH:1][C@@H:2]1[OH:3]
product: BN(B(N)C(C)(N)N[NH2:1])[CH:2]=[O:3]
bonds: broken N1–C2, O3–H4; formed N1–H4
barrier: 44.6 ± 0.8 kcal/mol

reactant: BN1B(N)[C@](C)(N)N[NH:1][C@@H:2]1[OH:3]
product: BN1B(N)C(C)(N)N[N:1]=[CH:2]1.[OH2:3]
bonds: broken N1–H4, C2–O3; formed O3–H4
barrier: 49.1 ± 0.8 kcal/mol

reactant: BN1B(N)[C@:1](C)([NH2:2])[NH:3]N[C@@H]1O
product: BN1B(N)[C:1](C)=[N:3]NC1O.[NH3:2]
bonds: broken C1–N2, N3–H4; formed N2–H4
barrier: 60.6 ± 0.8 kcal/mol


reactant: CC=C=[C:3]=C(C=[CH2:1])[SH:2]
product: CC=C=[C:3]1/C(=C/[CH3:1])[S:2]1
bonds: broken S2–H4; formed C1–H4, S2–C3
barrier: 42.5 ± 2.1 kcal/mol

reactant: C[CH:2]=C=C=C(S)C=[CH2:1]
product: C[CH:2]1C#CC(S)=C[CH2:1]1
bonds: formed C1–C2
barrier: 47.2 ± 0.7 kcal/mol

reactant: C=CC([SH:1])=[C:2]=[C:3]=CC
product: C=CC1=[C:2](/[CH:3]=C/C)[S:1]1
bonds: broken S1–H4; formed S1–C2, C3–H4
barrier: 53.3 ± 2.1 kcal/mol